Calculated reactions, lowest barriers found (gas phase, electronic energies; reactants and products apart; closed-shell steps only)

{"reactant": "C=C1NCC=C1OCC", "reactions_kcal_mol": [{"product": "C=C.C=C1NCCC1=O", "barrier": 49.4, "reaction_energy": 10.4, "error": 0.6, "type": "loss of ethylene"}, {"product": "CCOC1=CCN=C1C", "barrier": 68.5, "reaction_energy": -9.7, "error": 0.6, "type": "[1,3] hydrogen shift"}, {"product": "CCOc1cc[nH]c1C", "barrier": 74.0, "reaction_energy": -14.6, "error": 0.6, "type": "[1,5] hydrogen shift"}]}

{"reactant": "CCC(O)=S.FC1(P)C=CC1", "reactions_kcal_mol": [{"product": "CCC(=O)S[C@@H]1CC[C@]1(F)P", "barrier": 26.4, "reaction_energy": -33.5, "error": 0.8, "type": "addition"}, {"product": "CC[C@@H](O)SP[C@@]1(F)C=CC1", "barrier": 44.9, "reaction_energy": -19.4, "error": 0.8, "type": "addition"}, {"product": "CCC(=S)O[C@H]1C[C@@](F)(P)C1", "barrier": 49.5, "reaction_energy": -21.4, "error": 0.8, "type": "addition"}, {"product": "CC[C@@](O)(S)P[C@@]1(F)C=CC1", "barrier": 57.3, "reaction_energy": -5.7, "error": 0.8, "type": "addition"}]}

{"reactant": "N#CC#COO.Nc1ncn(O)n1", "reactions_kcal_mol": [{"product": "N=C=C=C(Nc1ncn(O)n1)OO", "barrier": 31.6, "reaction_energy": -15.5, "error": 0.9, "type": "addition"}, {"product": "N=C(C#COO)n1c(=N)ncn1O", "barrier": 35.7, "reaction_energy": 3.2, "error": 0.9, "type": "addition"}, {"product": "N=C(C#COO)Nc1ncn(O)n1", "barrier": 59.2, "reaction_energy": -9.2, "error": 0.9, "type": "addition"}]}

{"reactant": "C[SiH2][C@@H]1C[C@@H](C[SiH3])C1(C)C", "reactions_kcal_mol": [{"product": "C=C[SiH2]C.CC(C)=CC[SiH3]", "barrier": 64.4, "reaction_energy": 20.1, "error": 2.1, "type": "retro-[2+2] cycloaddition"}, {"product": "C/[SiH]=C/CC(C[SiH3])C(C)C", "barrier": 67.7, "reaction_energy": 19.5, "error": 2.1}, {"product": "CC1(C)C=CC1C[SiH3].C[SiH3]", "barrier": 84.7, "reaction_energy": 35.1, "error": 0.7}, {"product": "C[SiH2]C(C/C=C\\[SiH3])C(C)C", "barrier": 89.6, "reaction_energy": 1.7, "error": 0.7}, {"product": "C=C(C)C(C[SiH3])CC[SiH2]C", "barrier": 93.1, "reaction_energy": -0.7, "error": 0.7}, {"product": "C[SiH2]C(C)C(C)(C)/C=C\\[SiH3]", "barrier": 97.0, "reaction_energy": 3.8, "error": 0.7}]}

{"reactant": "C=C(CCP)C(=C)N(C)C", "reactions_kcal_mol": [{"product": "C=C(N(C)C)C1(C)CCP1", "barrier": 42.8, "reaction_energy": -3.6, "error": 2.1}]}

{"reactant": "C/C=N/S.O/C=C/NO", "reactions_kcal_mol": [{"product": "C[C@@H](NS)[C@H](O)/C=N/O", "barrier": 18.3, "reaction_energy": -32.2, "error": 0.7, "type": "addition"}, {"product": "CCN(S)C(O)/C=N/O", "barrier": 33.0, "reaction_energy": -30.2, "error": 0.7, "type": "addition"}]}

{"reactant": "CC1=CC[C@@](C)(C(N)=O)[C@H]1S", "reactions_kcal_mol": [{"product": "C/C(C=S)=C/C/C(C)=C(\\N)O", "barrier": 44.3, "reaction_energy": 37.6, "error": 0.8}, {"product": "CC1=CC[C@@](C)(C(=N)O)[C@H]1S", "barrier": 46.5, "reaction_energy": 12.2, "error": 0.8, "type": "[1,3] hydrogen shift"}, {"product": "CC1=C(N)OC(/C(C)=C/S)C1", "barrier": 67.6, "reaction_energy": 31.2, "error": 0.8, "type": "[3,7] sigmatropic shift"}, {"product": "C[C@]12CC[C@](C)(OC1=N)[C@@H]2S", "barrier": 72.2, "reaction_energy": 5.5, "error": 0.8}, {"product": "C/C(C=S)=C/CC(C)C(N)=O", "barrier": 74.1, "reaction_energy": 15.0, "error": 0.8}, {"product": "C/C=C/CC(C)(C=S)C(N)=O", "barrier": 78.0, "reaction_energy": 19.9, "error": 0.8}, {"product": "CC1=CC[C@H](C)[C@H]1S.N=C=O", "barrier": 90.3, "reaction_energy": 16.9, "error": 0.8, "type": "loss of isocyanic acid"}]}

{"reactant": "CC(=O)OON(C)O", "reactions_kcal_mol": [{"product": "C=NO.CC(=O)OO", "barrier": 42.9, "reaction_energy": -14.9, "error": 0.6}]}

{"reactant": "CC/C=C1/OCNCC1CF", "reactions_kcal_mol": [{"product": "C=NCC(CF)C(=O)CCC", "barrier": 44.2, "reaction_energy": -1.4, "error": 0.8}, {"product": "C=C(CF)/C(=C\\CC)OCN", "barrier": 74.0, "reaction_energy": 16.4, "error": 0.8}, {"product": "CCC#CC(CF)CNCO", "barrier": 83.2, "reaction_energy": 26.1, "error": 0.8}, {"product": "C/C=C/C1=CCNCO1.CF", "barrier": 84.7, "reaction_energy": 18.4, "error": 0.8, "type": "loss of fluoromethane"}, {"product": "C/C=C\\C1=CCNCO1.CF", "barrier": 86.3, "reaction_energy": 21.3, "error": 2.2, "type": "loss of fluoromethane"}, {"product": "C=NCO/C(=C/CC)CCF", "barrier": 109.7, "reaction_energy": 20.4, "error": 0.8}]}

{"reactant": "C=C(C)OC(O)(F)CC", "reactions_kcal_mol": [{"product": "CC(C)=O.CCC(=O)F", "barrier": 28.4, "reaction_energy": -7.8, "error": 0.6, "type": "loss of acetone"}, {"product": "C=C(C)OC(=O)CC.F", "barrier": 32.5, "reaction_energy": 1.3, "error": 0.6, "type": "loss of hydrogen fluoride"}, {"product": "C=C(C)O.CCC(=O)F", "barrier": 43.6, "reaction_energy": 3.2, "error": 0.6}, {"product": "C=C(C)O/C(O)=C\\C.F", "barrier": 49.5, "reaction_energy": 25.6, "error": 0.6, "type": "loss of hydrogen fluoride"}, {"product": "C/C=C(\\O)F.CC(C)=O", "barrier": 53.0, "reaction_energy": 16.6, "error": 0.6, "type": "loss of acetone"}, {"product": "C/C=C(/O)F.CC(C)=O", "barrier": 53.8, "reaction_energy": 17.0, "error": 0.6, "type": "loss of acetone"}]}

{"reactant": "CC[C@@H](C)[C@@H](NO)SC", "reactions_kcal_mol": [{"product": "CCC(C)/C=N\\O.CS", "barrier": 50.8, "reaction_energy": 9.5, "error": 0.6, "type": "loss of methanethiol"}, {"product": "CCC(C)C(=N)SC.O", "barrier": 60.2, "reaction_energy": -33.1, "error": 0.6, "type": "loss of water"}, {"product": "CCC(C)C=N.CSO", "barrier": 69.9, "reaction_energy": -5.5, "error": 2.1}]}

{"reactant": "COC(=O)OP1OO1.NN=C=S", "reactions_kcal_mol": [{"product": "COC(O)(NN=C=S)OP1OO1", "barrier": 41.6, "reaction_energy": -0.4, "error": 0.9, "type": "addition"}, {"product": "CO.O=C(NN=C=S)OP1OO1", "barrier": 42.8, "reaction_energy": 2.2, "error": 0.9}, {"product": "COC(O)(OP1OO1)C(=S)N=N", "barrier": 47.6, "reaction_energy": 16.5, "error": 0.8, "type": "addition"}, {"product": "CONN=C=S.O=COP1OO1", "barrier": 102.8, "reaction_energy": 48.9, "error": 2.2}]}